O=C(Cl)CBr with 5 partners: lowest computed barriers found (gas phase, electronic energies; relative to the pair in contact; products in contact; ±0.6 kcal/mol)

| partner | products | barrier (kcal/mol) | reaction energy (kcal/mol) |
|---|---|---|---|
| dihydrogen phosphate | O=P(O)(O)OC([O-])(Cl)CBr | 2.6 | -1.9 |
| cyanide | N#CCC(=O)Cl.[Br-] | 3.9 | -41.7 |
| chloride | O=C(Cl)CCl.[Br-] | 6.6 | -4.9 |
| bromide | O=C(Br)CBr.[Cl-] | 10.8 | +7.0 |
| nitronium | O=[N+](O)O/C(Cl)=C/Br | 54.5 | +36.5 |